Computed activation energies (gas phase, electronic energies; relative to separate molecules)

Reactions of C=C(C)[N+]1=CC(C)(C#CC)[SiH-]1
→ C=C(C)[N+](=[SiH-])/C=C(\C)C#CC: barrier 7.6 ± 0.8 kcal/mol
→ C=C(C)N/C=C(/C)C1=[Si]=C1C: barrier 65.7 ± 0.8 kcal/mol
Reactions of CC1C/C1=N/CN
→ C=C(CC)/N=C/N: barrier 45.4 ± 2.1 kcal/mol
Reactions of O=C=C(C(=O)Cl)/C(O)=C1\CO1
→ C=C(O)C(=O)C(=C=O)C(=O)Cl: barrier 25.1 ± 2.1 kcal/mol
→ O=C=C1CO1.O=C=C=C(O)Cl: barrier 55.2 ± 0.9 kcal/mol
→ O=C1C2=C(Cl)O[C@@]3(CO3)[C@@]12O: barrier 61.8 ± 0.8 kcal/mol
Reactions of C[C@@H]1NC(=C=O)[C@]1(N)F
→ CC1NC(=C=O)C1=N.F: barrier 38.6 ± 0.6 kcal/mol
→ CC(NC#CO)C(=N)F: barrier 46.0 ± 0.7 kcal/mol
→ CC=N.NC(F)=C=C=O: barrier 65.4 ± 2.1 kcal/mol
Reactions of CCSC=C=C=O
→ C=C.O=C=CC=S: barrier 46.0 ± 0.5 kcal/mol
→ C#CC=O.CC=S: barrier 52.5 ± 0.5 kcal/mol
→ CCC(=C=O)C=S: barrier 57.2 ± 0.5 kcal/mol
→ CCOC#CC=S: barrier 77.5 ± 0.7 kcal/mol
→ O=C=CC1CCS1: barrier 88.6 ± 0.5 kcal/mol
Reactions of BrC1=NOCN1.CCC(O)CBr
→ Br.CCC(CBr)OC1=NOCN1: barrier 39.3 ± 0.8 kcal/mol
→ CCC(CBr)O/C(Br)=N\OCN: barrier 47.0 ± 0.8 kcal/mol